Loss of water, calculated barrier and reaction energy (electronic energies, gas phase; products apart; closed-shell steps only; from a machine-learned potential)

(barrier, reaction energy; kcal/mol)
CC/C=C(\CC)C(N)O → CC/C=C(/C=N)CC.O: 48.8 ± 0.6, 7.6 ± 0.6
CC/C(OC)=C(/O)CS → CCC(=C=CS)OC.O: 80.5 ± 0.6, 26.0 ± 0.6
CO[C@H](N)O[C@@H](C)O → C=COC(N)OC.O: 69.6 ± 0.6, 23.6 ± 0.6
CO[C@](O)(CCO)[C@H](F)S → CO/C(CCO)=C(/F)S.O: 73.9 ± 0.7, 25.0 ± 0.7
C[C@](O)(CF)[C@H](N)CF → C/C(CF)=C(/N)CF.O: 72.2 ± 0.6, 13.4 ± 0.6
CC(C)(O)/C(F)=C/N(O)S → CC(C)(O)/C(F)=C/N=S.O: 39.0 ± 0.7, -13.5 ± 2.1
C[C@](O)(CF)[C@H](N)CF → C/C(=C\F)C(N)CF.O: 75.0 ± 0.6, 15.7 ± 0.6
CN(O)C(=O)C1(N)CO1 → C=NC(=O)C1(N)CO1.O: 70.1 ± 0.6, -15.9 ± 0.6
O=C(O)[C@H](c1ccccc1)[C@@H]1CO1 → O.O=C=C(c1ccccc1)C1CO1: 80.4 ± 0.5, 33.7 ± 0.5
CO[C@](O)(CCO)[C@H](F)S → C=C[C@@](O)(OC)[C@H](F)S.O: 72.2 ± 0.7, 18.9 ± 0.7